Calculated reaction energies (gas phase, no zero-point energy; relative to separate molecules; closed-shell steps only; ±0.8 kcal/mol)

Reactant: N#C/N=C1/ONCC1Br
Product: N=C=NC1=C(Br)CNO1
Reaction energy: 17.0 kcal/mol

Reactant: N#C/N=C1/ONCC1Br
Product: N#CN[C@@]12ON1C[C@@H]2Br
Reaction energy: 28.9 kcal/mol

Reactant: COC12[CH-][S+]1N2CO.ClC1C=CNO1
Product: COC12[CH-][S+]1N2COC1CC(Cl)ON1
Reaction energy: -14.5 kcal/mol

Reactant: C=C(F)C#CC.CN(O)C=O
Product: CC1=C=C(F)CC(N(C)O)O1
Reaction energy: 8.7 kcal/mol

Reactant: C=C(F)C#CC.CN(O)C=O
Product: CC1=C=C(F)COC1N(C)O
Reaction energy: 16.9 kcal/mol

Reactant: C=C(F)C#CC.CN(O)C=O
Product: CC=C=C(F)CC(=O)N(C)O
Reaction energy: -22.1 kcal/mol

Reactant: N#CS/C=C\Br.NC(=O)C1NO1
Product: N#CS[C@@H](CBr)OC(=N)[C@H]1NO1
Reaction energy: -1.8 kcal/mol

Reactant: N#CS/C=C\Br.NC(=O)C1NO1
Product: N#CSC(CBr)O/C(N)=C1\NO1
Reaction energy: 21.2 kcal/mol

Reactant: N#CS/C=C\Br.NC(=O)C1NO1
Product: N#CSC[C@@H](Br)NC(=O)[C@H]1NO1
Reaction energy: -20.6 kcal/mol

Reactant: CC1=C(N)SC(C)(C#N)CC1
Product: C[C@@]12CC[C@@](C)(SC1=N)C2=N
Reaction energy: -3.8 kcal/mol

Reactant: CC1=C(N)SC(C)(C#N)CC1
Product: C/C(C#N)=C/C/C(C)=C(/N)S
Reaction energy: 17.6 kcal/mol

Reactant: CC1=C(N)SC(C)(C#N)CC1
Product: C=C/C(C)=C(/N)SC(C)=C=N
Reaction energy: 42.1 kcal/mol

Reactant: CC1=C(N)SC(C)(C#N)CC1
Product: CC1=C(N)[S+]([C-](C)C#N)CC1
Reaction energy: 42.3 kcal/mol

Reactant: CC=C=C=CCP
Product: CCC#CC1CP1
Reaction energy: -11.0 kcal/mol

Reactant: CC=C=C=CCP
Product: CCC#C/C=C/P
Reaction energy: -8.9 kcal/mol